Computed reactions and their energies (electronic energies, gas phase; reactants and products apart; closed-shell steps only; from a machine-learned potential, ±0.6 kcal/mol)

reactant: C=C=CC#CO.OC1OO1
product: C=C1C=C=C(O)OC(O)O1
reaction energy: -103 kcal/mol

reactant: CC/N=C/C(C)F
product: C=C/C=N/CC.F
reaction energy: +14 kcal/mol

reactant: CC/N=C/C(C)F
product: CCN/C=C(\C)F
reaction energy: +6 kcal/mol

reactant: CC/N=C/C(C)F
product: CC=C=NCC.F
reaction energy: +20 kcal/mol

reactant: CC/N=C/C(C)F
product: C/C=C/N=C/C.F
reaction energy: +9 kcal/mol

reactant: BC1CSC(=O)CO1
product: B.O=C1COC=CS1
reaction energy: +28 kcal/mol

reactant: BC1CSC(=O)CO1
product: O=C1COC2[BH2-]C[S+]12
reaction energy: +23 kcal/mol

reactant: BC1CSC(=O)CO1
product: BC(=C)OCC(O)=S
reaction energy: +10 kcal/mol

reactant: BC1CSC(=O)CO1
product: BC(=C)OCC(=O)S
reaction energy: +7 kcal/mol

reactant: BC1CSC(=O)CO1
product: BC1CSC(O)=CO1
reaction energy: +15 kcal/mol

reactant: BC1CSC(=O)CO1
product: BC(CS)OC=C=O
reaction energy: +39 kcal/mol

reactant: C1=C2CN=C2C1.CP1[C@@H]2CC[C@@H]21
product: CP1[C@@H]2CC[C@@]21[C@@H]1CC2=C1CN2
reaction energy: -35 kcal/mol

reactant: C1=C2CN=C2C1.CP1[C@@H]2CC[C@@H]21
product: CP1[C@@H]2CC[C@@]21[C@H]1CC2=C1CN2
reaction energy: -35 kcal/mol